Reactions found by calculation (gas phase, electronic energies; reactants and products apart; closed-shell steps only; from a machine-learned potential)

CC1(C)CP[O:1]1.F/C=C1/[O:2][PH:3]1 → CC1(C)CP[O+:1]1[PH:3]/C(=C\F)[O-:2] (two become one): broken O2–P3; formed O1–P3; barrier 76 ± 3 kJ/mol   reaction energy 54 ± 3 kJ/mol

C/[C:3](P)=C/[NH2:4].N#CCC[C:2]#[CH:1] → C[C:3](P)(C=[NH:4])[C:2](CCC#N)=[CH2:1] (addition): broken N4–H5; formed C1–H5, C2–C3; barrier 136 ± 3 kJ/mol   reaction energy -141 ± 3 kJ/mol

C/[C:3](P)=C/[NH2:4].N#CCC[C:2]#[CH:1] → C[C:3](P)(C=[NH:4])/[CH:1]=[CH:2]/CCC#N (addition): broken N4–H5; formed C1–C3, C2–H5; barrier 155 ± 3 kJ/mol   reaction energy -146 ± 3 kJ/mol

C/C(=C/N)[PH2:3].N#CCC[C:2]#[CH:1] → C/C(=C/N)[PH:3]/[CH:1]=[CH:2]\CCC#N (addition): broken P3–H4; formed C1–P3, C2–H4; barrier 218 ± 9 kJ/mol   reaction energy -163 ± 3 kJ/mol

C#CC[CH2:1]C#[N:2].C/[C:3](P)=[CH:4]/N → C#CC[CH:1]=C=[N:2][C:3](C)(P)[CH2:4]N (addition): broken C1–H5; formed N2–C3, H5–C4; barrier 219 ± 3 kJ/mol   reaction energy 63 ± 3 kJ/mol

C#CCC[C:1]#[N:2].C/C(P)=C/[NH2:3] → C#CCC[C:1](=[NH:2])[NH:3]/C=C(/C)P (addition): broken N3–H4; formed C1–N3, N2–H4; barrier 248 ± 3 kJ/mol   reaction energy -53 ± 3 kJ/mol

C1C[CH:4]=C([S:3][CH2:2][CH3:1])S1 → C1C[CH2:4]C(=[S:3])S1.[CH2:1]=[CH2:2] (loss of ethylene): broken C1–H5, C2–S3; formed C4–H5; barrier 189 ± 2 kJ/mol   reaction energy 71 ± 2 kJ/mol

CCSC1=[CH:1]C[CH2:2][S:3]1 → CCSC([CH:1]1C[CH2:2]1)=[S:3] ([1,3] shift of a group): broken C2–S3; formed C1–C2; barrier 263 ± 2 kJ/mol   reaction energy 51 ± 2 kJ/mol

CCSC1=C[CH2:1]C[S:2]1 → CCSC1=C[CH-:1]C[SH+:2]1 (hydrogen shift): broken C1–H3; formed S2–H3; barrier 264 ± 2 kJ/mol   reaction energy 222 ± 2 kJ/mol

CCSC1=C[CH2:1][CH2:2][S:3]1 → CCSC(/C=[CH:1]\[CH3:2])=[S:3] (rearrangement): broken C1–H4, C2–S3; formed C2–H4; barrier 295 ± 2 kJ/mol   reaction energy 34 ± 2 kJ/mol

CCSC1=[CH:1][CH2:2][CH2:3][S:4]1 → CCSC([CH2:1][CH:2]=[CH2:3])=[S:4] (rearrangement): broken C2–H5, C3–S4; formed C1–H5; barrier 316 ± 3 kJ/mol   reaction energy 44 ± 2 kJ/mol

CSC[C:1](C)(SC)[CH2:2][OH:3] → CSC[CH:1](C)SC.[CH2:2]=[O:3] (loss of formaldehyde): broken C1–C2, O3–H4; formed C1–H4; barrier 386 ± 3 kJ/mol   reaction energy 92 ± 3 kJ/mol

C[C:1](/C(O)=C/N)([OH:2])[OH:3] → C[C:1](/C(O)=C/N)=[O:2].[OH2:3] (loss of water): broken C1–O3, O2–H4; formed O3–H4; barrier 171 ± 2 kJ/mol   reaction energy -7 ± 2 kJ/mol

CC(O)([OH:1])/[C:2](O)=[CH:3]/N → C[C@@]1(O)[O:1][C@:2]1(O)[CH2:3]N (rearrangement): broken O1–H4; formed O1–C2, C3–H4; barrier 255 ± 2 kJ/mol   reaction energy 41 ± 2 kJ/mol

CC(O)(O)/C(=C/[NH2:2])[OH:1] → CC(O)(O)C(C=[NH:2])=[O:1].[H:3][H:4] (loss of hydrogen): broken O1–H3, N2–H4; formed H3–H4; barrier 314 ± 3 kJ/mol   reaction energy 116 ± 2 kJ/mol

CCC[C@@]1(Cl)CC[C@H:1]([CH3:2])[O:3]1 → CCCC(Cl)(CC[CH:1]=[CH2:2])[OH:3] (rearrangement): broken C1–O3, C2–H4; formed O3–H4; barrier 277 ± 3 kJ/mol   reaction energy 57 ± 3 kJ/mol

CCC[C@@]1(Cl)C[CH2:1][C@H:2]([CH3:3])O1 → CCCC(Cl)(C[CH3:1])O[CH:2]=[CH2:3] (rearrangement): broken C1–C2, C3–H4; formed C1–H4; barrier 483 ± 3 kJ/mol   reaction energy 109 ± 3 kJ/mol

OCNC1=[CH:3]O[NH:4]1.O[C:1]1=[N:2]SNOS1 → OCNC1=[N:4]O[C@H:3]1[C@@:1]1(O)SONS[NH:2]1 (addition): broken N4–H5; formed C1–C3, N2–H5; barrier 128 ± 4 kJ/mol   reaction energy -121 ± 4 kJ/mol

C=[C:1]1/C(=N/C(CC)=[O:2])[P:3]1C → C=[C:1]=C1N=C(CC)[O:2][P:3]1C ([1,5] shift of a group): broken C1–P3; formed O2–P3; barrier 62 ± 3 kJ/mol   reaction energy -113 ± 3 kJ/mol

CCC(=O)/N=[C:2]1/C(=[CH2:1])[P:3]1[CH3:4] → CCC(=O)N=[C:2]=C([CH3:1])[P:3]=[CH2:4] (rearrangement): broken C2–P3, C4–H5; formed C1–H5; barrier 208 ± 3 kJ/mol   reaction energy -39 ± 3 kJ/mol

C=C1/C(=N/C(CC)=[O:1])[P:2]1[CH3:3] → C=C1C(/N=C(/CC)[O:1][CH3:3])=[P:2]1 ([1,5] shift of a group): broken P2–C3; formed O1–C3; barrier 291 ± 3 kJ/mol   reaction energy 69 ± 3 kJ/mol

CP1C(=[CH2:1])/C1=[N:2]/C(=O)[CH2:3]C → CP1C([CH3:1])=C1[N:2]1C(=O)[CH:3]1C (rearrangement): broken C3–H4; formed C1–H4, N2–C3; barrier 291 ± 3 kJ/mol   reaction energy 95 ± 3 kJ/mol